Computed activation energies (gas phase, electronic energies; relative to separate molecules; from a machine-learned potential)

CS(=O)(=O)C1=CC(=O)OC1=O.F

| product | barrier (eV) |
|---|---|
| CS(=O)(O)=C1C(=O)OC(=O)C1F | 1.09 ± 0.04 |
| CS(=O)(O)(F)C1=CC(=O)OC1=O | 1.43 ± 0.04 |
| CS(=O)(=O)C1=CC(=O)OC1(O)F | 1.56 ± 0.04 |
| CS(=O)(=O)/C(=C/C(=O)F)C(=O)O | 1.64 ± 0.04 |
| CS(=O)(=O)[C@H]1C(=O)OC(=O)[C@@H]1F | 2.20 ± 0.04 |
| CS(=O)(=O)C1(F)CC(=O)OC1=O | 2.26 ± 0.04 |
| C=C(C(=O)OC(=O)F)S(C)(=O)=O | 3.23 ± 0.04 |


CC#CSC(O)C#CCC

| product | barrier (eV) |
|---|---|
| CCC(=C=CO)C(C)=C=S | 0.93 ± 0.03 |
| CC=C=S.CCC#CC=O | 1.24 ± 0.03 |
| CC#CS.CCC#CC=O | 1.86 ± 0.03 |
| CC#CSC=C=C=CC.O | 3.10 ± 0.03 |


C=C(/C(O)=N\C)C(C)(O)CC

| product | barrier (eV) |
|---|---|
| C=C(C(=O)NC)C(C)(O)CC | 1.28 ± 0.03 |
| C=N/C(O)=C(\C)C(C)(O)CC | 1.74 ± 0.03 |
| CC[C@](C)(O)[C@@]1(C)O/C1=N/C | 3.24 ± 0.03 |
| C=C(C(C)=O)/C(O)=N\C.CC | 3.90 ± 0.03 |


NC(=O)/C=N/O

| product | barrier (eV) |
|---|---|
| N=C(O)/C=N/O | 2.09 ± 0.02 |
| N/C([O-])=C\[NH+]=O | 2.57 ± 0.02 |
| NC(O)=C=NO | 2.77 ± 0.02 |
| N#CC(N)=O.O | 2.87 ± 0.02 |
| NC(=O)CN=O | 3.29 ± 0.02 |


NN.O=C1C=C(C2CO2)C(=O)O1

| product | barrier (eV) |
|---|---|
| NNC(=O)/C=C(\C(=O)O)C1CO1 | 0.95 ± 0.04 |
| NNC(=O)/C(=C\C(=O)O)C1CO1 | 1.10 ± 0.04 |
| NN[C@]1([C@@H]2CO2)C=C(O)OC1=O | 2.98 ± 0.04 |
| NN[C@H]1C(=O)OC(O)=C1[C@H]1CO1 | 3.01 ± 0.04 |


C=[N+](C)[O-].O=CC1=CC(=O)OC1=O

| product | barrier (eV) |
|---|---|
| CN1COC2(C=C(C=O)C(=O)O2)O1 | 0.35 ± 0.04 |
| CN1COC(=O)/C=C(/C=O)C(=O)O1 | 0.93 ± 0.04 |